Isomers by computed energy, kJ/mol (gas phase, electronic energies; best shapes found; ±2 kJ/mol)

| isomer | energy |
|---|---|
| CC1=C(S)C(F)CC1 | 0 |
| CC1=CC[C@@H](F)[C@H]1S | 16 |
| C[C@]1(C=S)CC[C@@H]1F | 99 |
| C[C@]12CC[C@@]1(F)[C@H]2S | 147 |

| isomer | energy |
|---|---|
| C[C@H]1CN(N)[C@H](N)C1=O | 0 |
| CC1=C(O)C(N)N(N)C1 | 26 |
| CC(CNN)C(=O)C=N | 65 |
| CC(CN=N)/C(O)=C\N | 92 |

| isomer | energy |
|---|---|
| CS(=O)(=O)CCO[N+](=O)[O-] | 0 |
| C=S(=O)(O)CCO[N+](=O)[O-] | 197 |
| CS1(=O)(CCON=O)OO1 | 323 |

| isomer | energy |
|---|---|
| C=C(N)CCC=O | 0 |
| N=C1CCCOC1 | 2 |
| COCCCC#N | 6 |
| NC1=COCCC1 | 7 |
| CCCOCC#N | 19 |
| C=CCC(=N)CO | 36 |
| C1CO[C@H]2N[C@H]2C1 | 68 |